Calculated reaction path (electronic energies, gas phase; from a machine-learned potential, ±0.7 kcal/mol)

C=C=C(F)C(=C)OC(=C)C → C=C(C)OC1=C(F)C(=C)C1 (ring closure (ring of 4))

Start (Å)
C -1.8 -0.7 3.6
C -1.7 -0.4 2.3
C -1.5 -0.1 1.1
F -2.6 0.1 0.3
C -0.2 -0.0 0.4
C 0.8 0.5 0.9
O -0.3 -0.5 -0.9
C 0.7 -0.1 -1.8
C 1.6 -1.0 -2.2
C 0.6 1.3 -2.3
H -1.8 0.0 4.4
H -1.9 -1.8 3.9
H 0.8 0.9 1.9
H 1.8 0.5 0.4
H 2.3 -0.8 -2.9
H 1.5 -2.0 -1.8
H -0.4 1.4 -2.8
H 0.6 2.0 -1.4
H 1.4 1.5 -2.9

Saddle point (Å), 31.1 kcal/mol above the start
C -1.4 -0.6 3.5
C -1.3 -0.2 2.2
C -1.7 -0.3 0.9
F -3.0 -0.4 0.5
C -0.6 -0.1 0.2
C 0.4 0.4 1.1
O -0.4 -0.6 -1.1
C 0.7 -0.1 -1.8
C 1.6 -1.0 -2.2
C 0.6 1.3 -2.1
H -0.8 -0.1 4.3
H -2.0 -1.5 3.8
H 0.2 1.4 1.5
H 1.4 0.1 1.0
H 2.4 -0.6 -2.8
H 1.6 -2.0 -1.9
H -0.3 1.5 -2.7
H 0.6 1.9 -1.2
H 1.4 1.6 -2.8

Product (Å), -9.6 kcal/mol from the start
C -1.2 -0.1 3.4
C -0.9 -0.3 2.1
C -1.7 -0.6 0.9
F -2.9 -0.9 0.7
C -0.6 -0.5 0.1
C 0.3 -0.1 1.2
O -0.4 -0.8 -1.2
C 0.6 -0.0 -1.8
C 1.7 -0.7 -2.3
C 0.4 1.4 -2.0
H -0.4 0.2 4.0
H -2.2 -0.3 3.8
H 0.8 0.9 1.1
H 1.1 -0.9 1.4
H 2.5 -0.1 -2.8
H 1.8 -1.7 -2.1
H -0.5 1.6 -2.6
H 0.1 1.9 -1.0
H 1.2 1.9 -2.4

Changing bonds at start, saddle and product (Å; atoms numbered as listed): C2–C6 3.04, 2.17, 1.54